Calculated reactions, lowest barriers found (electronic energies, gas phase; products apart; closed-shell steps only; machine-learned potential)

# C/C=C(/CC)C(C)(C)N

| product | barrier (kJ/mol) | reaction energy (kJ/mol) | kind |
|---|---|---|---|
| CCC1(CC)CC1(C)N | 348 ± 9 | +13 ± 3 |  |
| C/C=C/CC.CC(C)=N | 399 ± 3 | +46 ± 3 |  |
| CC=C=CC.C[C-](C)[NH3+] | 412 ± 3 | +400 ± 3 |  |
| C=C(CC)C(C)(C)NC | 455 ± 3 | +22 ± 3 |  |